[1,2] hydrogen shift, calculated reaction energy and barrier (gas phase, electronic energies; closed-shell steps only)

reaction energy, barrier in kcal/mol
COCC(C)=[OH+]>>C/[O+]=C/C(C)O  13 ± 1  24 ± 1
[OH+]=CCc1ccncc1>>OC[CH+]c1ccncc1  16 ± 1  29 ± 1
C=CCC(C)=[OH+]>>[CH2+]/C=C\C(C)O  28 ± 1  31 ± 1
[OH+]=CCc1ccccc1>>O/C=C\C1C=C[CH+]C=C1  22 ± 1  35 ± 1
[OH+]=CCc1cccs1>>O/C=C/C1C=CC=[S+]1  5 ± 1  37 ± 1
O=C(Cl)OC12C=[PH]1O2>>O=C(Cl)OC12CP1O2  18 ± 2  39 ± 1
CC1NN=C1P>>CC1=[NH+][N-]C1P  25 ± 1  49 ± 1
CC1(F)C=CC=NC1>>CC1(F)C=C[CH-][NH+]=C1  11 ± 1  62 ± 1
CC(=[OH+])CO>>C/C(O)=C\[OH2+]  30 ± 1  64 ± 1
COCC(C)(C)/C=C\S>>COCC(C)(C)C[C]S  42 ± 1  65 ± 1
CCC#C/N=N/O>>C/C=C\[C]/N=N/O  12 ± 1  71 ± 1
CC(=O)OC(CC(F)(F)F)c1cccs1>>CC(=O)OC(CC(F)(F)F)c1cc[c-][sH+]1  83 ± 1  90 ± 1